Computed reactions, easiest found (gas phase, no zero-point energy; reactants and products apart; closed-shell steps only)

Reactions of NNC1CCCO1

| product | barrier (kcal/mol) | reaction energy (kcal/mol) | kind |
|---|---|---|---|
| N/N=C/CCCO | 58.2 ± 0.5 | 3.6 ± 0.5 |  |
| N/N=C\CCCO | 58.9 ± 0.5 | 5.4 ± 0.5 |  |
| NN/C=C/CCO | 70.6 ± 0.5 | 15.3 ± 0.5 |  |
| C1=COCC1.NN | 71.5 ± 0.6 | 25.7 ± 0.5 |  |
| C=CCC(O)NN | 85.7 ± 0.5 | 10.3 ± 0.5 |  |
| CCCO/C=N/N | 92.0 ± 0.5 | 5.8 ± 0.5 |  |

Reactions of CN1CN=C=C1Cl

| product | barrier (kcal/mol) | reaction energy (kcal/mol) | kind |
|---|---|---|---|
| Cn1c[nH+][c-]c1Cl | 33.3 ± 0.5 | -30.1 ± 0.5 | [1,2] hydrogen shift |

Reactions of CCC1=CC[SiH](C)N1C

| product | barrier (kcal/mol) | reaction energy (kcal/mol) | kind |
|---|---|---|---|
| C/C=C1/[CH-]C[SiH](C)[NH+]1C | 82.6 ± 0.6 | 61.0 ± 0.6 | [1,3] hydrogen shift |
| C.CCc1cc[siH]n1C | 90.4 ± 0.7 | 36.0 ± 0.7 | loss of methane |

Reactions of CC(C)/N=C(\F)Br

| product | barrier (kcal/mol) | reaction energy (kcal/mol) | kind |
|---|---|---|---|
| C=CC.N=C(F)Br | 74.2 ± 0.5 | 20.4 ± 0.5 | loss of propene |
| CC(C)F.N#CBr | 82.1 ± 0.5 | 12.7 ± 0.5 |  |
| CC1CC(Br)=N1.F | 92.5 ± 0.5 | 16.9 ± 0.5 | loss of hydrogen fluoride |
| CC(C)/C(F)=N/Br | 94.0 ± 0.8 | 8.5 ± 0.5 |  |

Reactions of CC(C)=C1C[C@H](O)[C@@H](O)O1

| product | barrier (kcal/mol) | reaction energy (kcal/mol) | kind |
|---|---|---|---|
| CC(C)C(=O)CC(O)C=O | 42.4 ± 0.4 | -3.7 ± 0.4 |  |
| CC(C)=C(O)CC(O)C=O | 49.6 ± 0.4 | 6.1 ± 0.4 |  |
| CC(C)=C(CCO)OC=O | 90.2 ± 0.4 | 3.9 ± 0.4 |  |

Reactions of BSC(F)=C=C(N=O)SCC

| product | barrier (kcal/mol) | reaction energy (kcal/mol) | kind |
|---|---|---|---|
| BS/C(F)=C\C(=S)N=O.C=C | 39.3 ± 2.1 | 7.6 ± 0.8 | loss of ethylene |

Reactions of N#CC1N=C1F

| product | barrier (kcal/mol) | reaction energy (kcal/mol) | kind |
|---|---|---|---|
| N#CC(F)C#N | 54.1 ± 2.1 | -29.4 ± 0.4 |  |
| N#CC=C=NF | 60.0 ± 2.1 | 30.0 ± 0.4 |  |
| [C-]#[N+]C1(F)C=N1 | 84.2 ± 0.5 | 17.8 ± 0.4 | [2,3] sigmatropic shift |
| N=C=C1N=C1F | 107.6 ± 0.4 | 38.2 ± 0.4 |  |

Reactions of C=C1CNCOC1=N

| product | barrier (kcal/mol) | reaction energy (kcal/mol) | kind |
|---|---|---|---|
| C=NCC(=C)C(=N)O | 45.7 ± 0.6 | 5.2 ± 0.6 |  |
| C=NCC(=C)C(N)=O | 46.8 ± 0.6 | -5.4 ± 0.6 |  |
| CC(=C=N)CNC=O | 60.7 ± 0.6 | 0.9 ± 0.6 |  |
| C=C(C#N)CNCO | 61.0 ± 0.6 | 3.7 ± 0.6 |  |
| C1NCC2=C(NC2)O1 | 61.5 ± 0.6 | 28.6 ± 0.6 | ring closure (ring of 4) |
| C=C(C)C(=N)OC=N | 71.9 ± 0.6 | 0.7 ± 0.6 |  |
| C=CC(=N)OCN=C | 93.8 ± 2.1 | 14.8 ± 0.6 |  |
| C=C=C([NH-])OC[NH+]=C | 95.5 ± 2.1 | 87.1 ± 2.1 | ring opening |

Reactions of C/C(Cl)=C1/[C]O1.[BH2-]=CC(=[NH2+])[SiH3]

| product | barrier (kcal/mol) | reaction energy (kcal/mol) | kind |
|---|---|---|---|
| C/C(Cl)=C1\O[BH2-]\C1=C/C(=[NH2+])[SiH3] | 3.7 ± 0.8 | -91.2 ± 0.9 |  |
| B/C=C(/N)[SiH2]C1O/C1=C(\C)Cl | 4.7 ± 0.8 | -71.8 ± 0.8 | addition |
| B/C=C(/N)C1([SiH3])O/C1=C(\C)Cl | 10.8 ± 0.8 | -68.9 ± 0.8 |  |

Reactions of O=CC1=C2COC2C=N1

| product | barrier (kcal/mol) | reaction energy (kcal/mol) | kind |
|---|---|---|---|
| O=CC1=NC=CC12CO2 | 25.5 ± 0.7 | -21.0 ± 0.6 | [1,5] shift of a group |
| C=C1C(C=O)=[N+]=CC1[O-] | 31.0 ± 2.1 | 21.3 ± 2.1 | ring opening |
| O=CC1=NC=C2OCC21 | 31.7 ± 0.6 | -5.0 ± 0.6 | [1,5] hydrogen shift |
| O=CC1=NCC2=C1CO2 | 32.7 ± 0.6 | -1.0 ± 0.6 | [1,5] hydrogen shift |
| O/C=C1/N=CC2OC=C12 | 44.1 ± 0.6 | 5.3 ± 0.6 | [1,5] hydrogen shift |
| O=CC1=NC=CC1C=O | 62.9 ± 0.6 | -44.1 ± 0.6 |  |

Reactions of CC(C)(N)C1CN(OCO)C1

| product | barrier (kcal/mol) | reaction energy (kcal/mol) | kind |
|---|---|---|---|
| C=O.CC(C)(N)C1CN(O)C1 | 62.3 ± 0.8 | 19.0 ± 0.8 | loss of formaldehyde |
| CC(C)=C1CN(OCO)C1.N | 78.7 ± 0.8 | 16.6 ± 0.8 | loss of ammonia |
| CC(C)=N.OCON1CCC1 | 99.7 ± 0.8 | 17.5 ± 0.8 |  |

Reactions of C=CC(=C)O/N=C(/C)CCl

| product | barrier (kcal/mol) | reaction energy (kcal/mol) | kind |
|---|---|---|---|
| C/C(CCl)=N/OC1=CCC1 | 45.3 ± 0.7 | 9.1 ± 0.7 | ring closure (ring of 4) |
| C=C=CCC(C)(CCl)N=O | 61.7 ± 0.7 | 23.3 ± 0.7 | [3,3] sigmatropic shift |
| C#CC=C.CC(CCl)N=O | 78.8 ± 0.7 | 49.5 ± 0.7 |  |
| C/C(=C/Cl)N=O.C=CC=C | 84.6 ± 0.7 | 34.7 ± 0.7 | loss of butadiene |
| C=C=C=C.CC(CCl)N=O | 87.7 ± 0.7 | 57.8 ± 0.7 |  |